[1,3] hydrogen shift, calculated barrier (gas phase, no zero-point energy; closed-shell steps only; machine-learned potential, ±0.6 kcal/mol)

barrier in kcal/mol
CC1C=C(O)N(O)C1 → CC1CC(=O)N(O)C1: 57
C#CN(C)C(N)SC(C)=O → C#CN(C)C(N)SC(=C)O: 70
N#CCC(=O)C1CC1 → N#CCC(O)=C1CC1: 78
CC(=O)CC(=O)C1CC1 → CC(=O)CC(O)=C1CC1: 76
CC(=O)C1CC1 → CC(O)=C1CC1: 74
CC1CNC(O)=NC1(C)C → CC1CNC(=O)NC1(C)C: 32
O=C(S)C1CC1 → OC(S)=C1CC1: 76
C=C=C(S)SCCN → C=C=C([S-])[SH+]CCN: 40
O=C(C1CC1)C(F)(F)F → OC(=C1CC1)C(F)(F)F: 79
Nc1c[nH]c2ccccc12 → N=C1CNc2ccccc21: 78
C[C@@H]1C[C@@H](NC=S)SS1 → CC1CC(/N=C\[S-])[SH+]S1: 50
CC/C(N=O)=C(\S)NC → CCC(N=O)C(=S)NC: 42
C=C(O)C(C)(C)C(O)(S)OC → COC(O)(S)C(C)(C)C(C)=O: 60
CCC(N)(S)CF → CCC([NH3+])(S)[CH-]F: 72
CN(O)CS → C[NH+](O)C[S-]: 32
NC(=O)C(=O)C1CC1 → N=C(O)C(=O)C1CC1: 50
C=C(/C=C(\C)O)CP(C)C → C=C(CC(C)=O)CP(C)C: 54
C=C/C(O)=C/CC(C)=S → C=CC(=O)CCC(C)=S: 64
CCC(C)C(=S)S → CCC(C)=C(S)S: 61
NC(=O)C1CC1 → N=C(O)C1CC1: 47
O=C(Br)C1CC1 → OC(Br)=C1CC1: 82
CC(=O)CC(=O)C1CC1 → C/C(O)=C\C(=O)C1CC1: 59
CC1CNCC(=O)O1 → CC1CNC=C(O)O1: 71
[BH3-]OC(=[OH+])COC → BOC(O)COC: 20
O=C(Cl)C1CC1 → OC(Cl)=C1CC1: 81